Easiest computed reactions found for FCCl, by partner (gas phase, no zero-point energy; relative to separate molecules; products apart, ions in contact; closed-shell steps only; from a machine-learned potential)

- methylenetrimethylphosphorane → CP(C)(C)(C)C(F)Cl (barrier 21.6 ± 0.6 kcal/mol, reaction energy -4.0 ± 0.6 kcal/mol)
- furan → Cl.FCc1ccco1 (barrier 54.5 ± 0.6 kcal/mol, reaction energy -8.9 ± 0.6 kcal/mol)
- water → Cl.OCF (barrier 58.0 ± 0.3 kcal/mol, reaction energy 1.0 ± 0.3 kcal/mol)
- methyl azide → CN=[N+]=NCF.[Cl-] (barrier 66.4 ± 0.5 kcal/mol, reaction energy 30.6 ± 0.5 kcal/mol)